Computed reactions, easiest found (gas phase, no zero-point energy; relative to separate molecules; from a machine-learned potential)

product, barrier, reaction energy (kJ/mol)

# N#CC(F)(F)F.c1ccncc1
FC(F)(F)C1=N[C@H]2C=C[C@@H]1C=N2	135 ± 4	24 ± 4
FC(F)(F)C1=N[C@H]2C=C[C@@H]1N=C2	140 ± 4	26 ± 4
FC(F)(F)C1=NC2C=CN1C=C2	202 ± 4	113 ± 4
N=C(C1C=C=CN=C1)C(F)(F)F	407 ± 4	246 ± 4
N=C(N1C=C=CC=C1)C(F)(F)F	410 ± 4	195 ± 4

# N#CCN.c1ccncc1
NCC1=N[C@H]2C=C[C@@H]1N=C2	171 ± 3	65 ± 3
NCC1=N[C@H]2C=C[C@@H]1C=N2	179 ± 3	65 ± 3
NC=C=NC1C=CN=CC1	253 ± 3	169 ± 3
NC=C=NC1CC=CC=N1	260 ± 3	169 ± 3
N#CCNC1C=NC=CC1	297 ± 3	67 ± 3
N=C(CN)N1C=C=CC=C1	408 ± 3	219 ± 3

# N#CCC#N.c1ccncc1
N#CCC1=N[C@H]2C=C[C@@H]1N=C2	163 ± 3	46 ± 3
N#CCC1=NC2C=CN1C=C2	215 ± 3	132 ± 3
N#CC=C=NC1C=CN=CC1	228 ± 3	129 ± 3
N#CC(C#N)C1C=CCC=N1	262 ± 4	28 ± 3
N#CC(C#N)C1C=CCN=C1	280 ± 3	45 ± 3

# N#CC(N)=O.c1ccncc1
NC(=O)C1=N[C@H]2C=C[C@@H]1C=N2	139 ± 3	25 ± 3
NC(=O)C1=N[C@H]2C=C[C@@H]1N=C2	144 ± 3	30 ± 3
N#CC(=N)OC1CC=CC=N1	246 ± 3	110 ± 3
N#CC(=N)OC1C=CN=CC1	263 ± 3	118 ± 3
NC(O)=C=Nc1ccncc1	318 ± 4	133 ± 3
NC(O)=C=Nc1cccnc1	320 ± 4	137 ± 3
N=C=C(N)Oc1ccncc1	385 ± 4	147 ± 3

# N#CBr.c1ccncc1
BrC1=N[C@H]2C=C[C@@H]1C=N2	153 ± 3	32 ± 3
BrC1=N[C@H]2C=C[C@@H]1N=C2	157 ± 3	34 ± 3
BrC1=NC2C=CN1C=C2	222 ± 3	125 ± 3
BrC1=NN2C=CC1C=C2	239 ± 3	188 ± 3

# N#CC#N.c1cc[nH]c1
N#CC1=N[C@H]2C=C[C@@H]1N2	117 ± 3	61 ± 3
N#CC(=N)C1C=CN=C1	198 ± 3	12 ± 3
N#CC(=N)n1cccc1	262 ± 3	-66 ± 3
N#C/C=N/C1C=CN=C1	268 ± 3	54 ± 3
N#CC(=N)c1cc[nH]c1	296 ± 9	-95 ± 3

# C[Si](C)(C)C#N.c1cc[nH]c1
C[Si](C)(C)C1=N[C@H]2C=C[C@@H]1N2	179 ± 3	139 ± 3
C[Si](C)(C)C(=N)C1C=CN=C1	200 ± 3	98 ± 3
C[Si](C)(C)C(=N)C1C=CC=N1	228 ± 3	81 ± 3
C[Si](C)(C)C(=N)n1cccc1	271 ± 3	13 ± 3
C[C@H]1NC=C[C@H]1[Si](C)(C)C#N	292 ± 3	12 ± 3
C[C@H]1NC=C[C@H]1C1=N[Si]1(C)C	463 ± 3	158 ± 3

# C=CCC#N.c1cc[nH]c1
N#C/C=C\CC1C=CNC1	180 ± 3	-5 ± 3
C[C@H](CC#N)[C@H]1C=CN=C1	205 ± 3	-35 ± 3
C=CCC(=N)C1C=CN=C1	206 ± 3	51 ± 3
C[C@H](CC#N)[C@@H]1C=CN=C1	211 ± 3	-37 ± 3
N#CCCCC1C=CN=C1	211 ± 3	-31 ± 3
N#CCCCn1cccc1	300 ± 3	-97 ± 3
N#CCCCC1C=C=CN1	379 ± 3	184 ± 3

# N#CO.c1cc[nH]c1
O=C=NC1CC=CN1	44 ± 2	-85 ± 2
OC1=N[C@H]2C=C[C@@H]1N2	133 ± 2	25 ± 2
N=C(O)C1C=CN=C1	182 ± 2	-46 ± 2
OC1=N[C@H]2NC=C[C@@H]12	242 ± 2	11 ± 2

# N#Cc1ccco1.c1cc[nH]c1
C1=C[C@H]2N[C@@H]1N=C2c1ccco1	142 ± 4	73 ± 4
N#C[C@]12C=C[C@H](O1)[C@@H]1NC=C[C@@H]12	142 ± 4	46 ± 4
N#CC1=C[C@H]2[C@@H](O1)[C@H]1C=C[C@@H]2N1	144 ± 4	53 ± 4
N=C(c1ccco1)C1C=CN=C1	199 ± 4	21 ± 4
N#C[C@H]1C=C[C@H](c2cc[nH]c2)O1	223 ± 4	-13 ± 4
N#CC1=CC[C@H]([C@@H]2C=CN=C2)O1	230 ± 4	40 ± 4
N#CC1=C[C@H]([C@@H]2C=CN=C2)CO1	233 ± 4	51 ± 4
N#C[C@]1([C@H]2C=CN=C2)CC=CO1	245 ± 4	49 ± 4
N#Cc1cc(C2C=CCN2)co1	261 ± 4	18 ± 4
C1=N[C@H]2C=CN[C@H]2[C@H]2C=COC=12	269 ± 4	238 ± 4
C1=N[C@H]2NC=C[C@H]2[C@@H]2C=COC=12	274 ± 4	232 ± 4
C1=N[C@H]2NC=C[C@H]2[C@H]2C=COC=12	277 ± 4	243 ± 4

# N#CCC(=O)O.c1cc[nH]c1
N#CCC(=O)OC1C=CNC1	126 ± 3	32 ± 3
O=C(O)CC1=N[C@H]2C=C[C@@H]1N2	141 ± 3	79 ± 3
N#C/C=C(/O)OC1CC=CN1	150 ± 3	85 ± 3
O=C(O)C=C=NC1C=CNC1	175 ± 3	99 ± 3
N#C/C=C(\O)OC1C=CNC1	183 ± 3	105 ± 3
N=C(CC(=O)O)C1C=CN=C1	199 ± 3	33 ± 3
N#CCC(O)(O)C1C=CN=C1	213 ± 3	61 ± 3
N#CCC(O)(O)n1cccc1	220 ± 3	-7 ± 3
N=C(CC(=O)O)n1cccc1	257 ± 3	-44 ± 3
O=C(O)C/C=N/C1C=CN=C1	283 ± 3	72 ± 3

# N#CCN.c1cc[nH]c1
NCC1=N[C@H]2C=C[C@@H]1N2	158 ± 3	93 ± 3
N=C(CN)C1C=CN=C1	205 ± 3	37 ± 3
NC=C=NC1CC=CN1	228 ± 3	125 ± 3
NC=C=NC1C=CNC1	233 ± 3	144 ± 3
N=C(CN)n1cccc1	263 ± 3	-37 ± 3
N#CCNC1CC=CN1	275 ± 3	22 ± 3
N#CCNC1C=CCN1	280 ± 3	31 ± 3
NC/C=N/C1C=CN=C1	287 ± 3	86 ± 3
NCC1=N[C@H]2NC=C[C@@H]12	298 ± 9	94 ± 3
N=C(CN)c1ccc[nH]1	358 ± 3	-70 ± 3
NC[C]Nc1ccc[nH]1	403 ± 3	122 ± 3